Calculated reactions (gas phase, no zero-point energy; relative to the pair in contact; closed-shell steps only; from a machine-learned potential, ±0.03 eV)

Start: CSC(=O)CC#N.[Br-]
  CS.N#C/C=C(\[O-])Br   barrier 1.76 eV
  CSC(=O)CBr.[C-]#N   barrier 2.08 eV
  CBr.N#CCC(=O)[S-]   barrier 2.68 eV

Start: CSC(=O)CC(C)(C)C.[Br-]
  CBr.CC(C)(C)CC(=O)[S-]   barrier 2.79 eV
  CC(C)(C)CBr.C[S-].[C-]#[O+]   barrier 4.11 eV

Start: CSC(=O)CCO.[Br-]
  CBr.O=C([S-])CCO   barrier 2.70 eV

Start: CSC(=O)Cc1ccc(C)cc1.[Cl-]
  CCl.Cc1ccc(CC(=O)[S-])cc1   barrier 2.77 eV
  C=C1C=CC(C)=CC1Cl.C[S-].[C-]#[O+]   barrier 3.49 eV